Calculated barriers for different R in [R]COC(=O)OC with borohydride (loss of methane) (gas phase, electronic energies; relative to the pair in contact; products in contact; lowest routes found)

R = chloromethyl: COC(=O)OCCCl.[BH4-] → B.C.O=C([O-])OCCCl

R,barrier / eV,reaction energy / eV
methylsulfinyl,0.74 ± 0.03,-0.83 ± 0.03
trifluoromethyl,0.76 ± 0.03,-0.63 ± 0.03
fluoro,0.79 ± 0.02,-0.56 ± 0.02
4-cyanophenyl,0.84 ± 0.05,-0.62 ± 0.05
propynyl,0.86 ± 0.03,-0.43 ± 0.03
oxiranyl,0.86 ± 0.03,-0.43 ± 0.03
isopropenyl,0.87 ± 0.03,-0.40 ± 0.03
2-hydroxyethyl,0.89 ± 0.03,-0.44 ± 0.03
cyclopropyl,0.89 ± 0.03,-0.35 ± 0.03
chloromethyl,0.90 ± 0.03,-0.43 ± 0.03
ethyl,0.90 ± 0.03,-0.32 ± 0.03
methyl,0.91 ± 0.02,-0.31 ± 0.02
H,0.91 ± 0.02,-0.32 ± 0.02